Calculated reaction energies (gas phase, electronic energies; relative to separate molecules; products apart, ions in contact; closed-shell steps only; machine-learned potential)

C=C(N)[NH:1][CH2:2][F:3] → C=C(N)[N:1]=[CH2:2].[FH:3] (loss of hydrogen fluoride): broken N1–H4, C2–F3; formed F3–H4; ΔE +15.9 ± 0.4 kcal/mol

C=C([NH2:1])[NH:2]CF → C=C([NH3+:1])[N-:2]CF ([1,3] hydrogen shift): broken N2–H3; formed N1–H3; ΔE +41.0 ± 0.4 kcal/mol

NC(=[CH2:1])[NH:2]CF → N/C([CH3:1])=[N:2]\CF ([1,3] hydrogen shift): broken N2–H3; formed C1–H3; ΔE -9.3 ± 0.4 kcal/mol

FCNC(=[CH2:1])[NH2:2] → FCNC([CH3:1])=[NH:2] ([1,3] hydrogen shift): broken N2–H3; formed C1–H3; ΔE -9.9 ± 0.4 kcal/mol

C=C([NH2:1])[NH:2]CF → C=C([NH-:1])[NH2+:2]CF ([1,3] hydrogen shift): broken N1–H3; formed N2–H3; ΔE +44.9 ± 0.4 kcal/mol


CC(C)(Br)[CH:3]=[NH:4].SC(N=[NH:2])=[CH2:1] → CC(C)(Br)[CH:3]1[NH:2]N=C(S)[CH2:1][NH:4]1 ([4+2] cycloaddition): formed C1–N4, N2–C3; ΔE -33.8 ± 0.8 kcal/mol

C=C(N=N)[SH:1].CC(C)(Br)[CH:2]=[NH:3] → C=C(N=N)[S:1][CH:2](C(C)(C)Br)[NH2:3] (addition): broken S1–H4; formed S1–C2, H4–N3; ΔE -15.7 ± 0.8 kcal/mol


C/C(=C(/O)[CH:2](C)[OH:3])[SH:1] → CC(/C(O)=[CH:2]/C)=[S:1].[OH2:3] (loss of water): broken S1–H4, C2–O3; formed O3–H4; ΔE +3.6 ± 0.6 kcal/mol

C[CH:2](/C(O)=C(/S)[CH3:1])[OH:3] → C/[CH:2]=C(\O)C(S)=[CH2:1].[OH2:3] (loss of water): broken C1–H4, C2–O3; formed O3–H4; ΔE +14.9 ± 0.6 kcal/mol

C/C(S)=C(/O)[CH:1]([CH3:2])[OH:3] → C/C(S)=C(/O)[CH:1]=[CH2:2].[OH2:3] (loss of water): broken C1–O3, C2–H4; formed O3–H4; ΔE +11.8 ± 0.6 kcal/mol

CC(O)/C(O)=[C:2](\[CH3:1])[SH:3] → CC(O)C(O)=[C:2]=[S:3].[CH4:1] (loss of methane): broken C1–C2, S3–H4; formed C1–H4; ΔE +31.7 ± 0.6 kcal/mol

C/C(S)=[C:1](/[OH:2])[CH:3](C)O → CC(S)=[C:1]=[O:2].C[CH2:3]O (loss of ethanol): broken C1–C3, O2–H4; formed C3–H4; ΔE +24.2 ± 0.6 kcal/mol


CC[SiH2][CH2:1][CH2:2][N:3](C)C → CC[SiH2][CH:1]=[CH2:2].C[NH:3]C (loss of dimethylamine): broken C1–H4, C2–N3; formed N3–H4; ΔE +22.0 ± 0.6 kcal/mol

CC[SiH2][CH2:1][CH2:2][N:3](C)C → CC[SiH2][CH:1]([CH3:2])[N:3](C)C (rearrangement): broken C1–H4, C2–N3; formed C1–N3, C2–H4; ΔE +5.1 ± 0.6 kcal/mol


O=C([O-])[CH2:2][CH2:1][CH2:3]C=[CH2:4] → C(=[CH2:3])[CH3:4].O=C([O-])[CH:2]=[CH2:1] (loss of propene): broken C1–C3, C2–H5; formed C4–H5; ΔE +15.8 ± 0.3 kcal/mol

C=CCC[CH2:1]C(=O)[O-:2] → C=CCC/[CH:1]=C(\[O-])[OH:2] ([1,3] hydrogen shift): broken C1–H3; formed O2–H3; ΔE +23.0 ± 0.3 kcal/mol

[O-]C([CH2:1]CC[CH:3]=[CH2:4])=[O:2] → [O-]C1=[CH:1]CC[CH2:3][CH2:4][O:2]1 (rearrangement): broken C1–H5; formed O2–C4, C3–H5; ΔE +22.9 ± 0.3 kcal/mol

C=C[CH2:3][CH2:1]CC(=O)[O-:2] → O=C1C[CH2:1][O:2]1.[CH2-]C=[CH2:3] (fragmentation): broken C1–C3; formed C1–O2; ΔE +62.3 ± 0.3 kcal/mol

C=[CH:3][CH2:2]CCC(=O)[O-:1] → C=[CH-:3].O=C1CC[CH2:2][O:1]1 (fragmentation): broken C2–C3; formed O1–C2; ΔE +65.0 ± 0.3 kcal/mol

C=[CH:3][CH2:2]CCC(=O)[O-:1] → C=[CH:3][O:1]C(=O)CC[CH2-:2] ([1,5] shift of a group): broken C2–C3; formed O1–C3; ΔE +72.4 ± 0.4 kcal/mol


O=C(C(B(O)O)[CH2:1]c1ccc(Cl)cc1)[O-:2] → O=C(C(B(O)O)[CH-:1]c1ccc(Cl)cc1)[OH:2] ([1,4] hydrogen shift): broken C1–H3; formed O2–H3; ΔE +31.9 ± 1.1 kcal/mol

O=[C:3]([O-])[CH:2](B(O)O)[CH2:1][c:4]1ccc(Cl)cc1 → O=[C:3]([O-])[c:4]1ccc(Cl)cc1.OB(O)[CH:2]=[CH2:1] (fragmentation): broken C1–C4, C2–C3; formed C3–C4; ΔE +13.9 ± 1.1 kcal/mol


C[C@H](S)[C@](C)(N)/[C:2](=N/[NH2:3])[CH3:1] → C[C@H](S)[C@](C)(N)[C:2]#[N+][NH-:3].[CH4:1] (loss of methane): broken C1–C2, N3–H4; formed C1–H4; ΔE +43.6 ± 0.7 kcal/mol

C/C(=N\N)[C@@:1](C)([NH2:2])[C@H:3](C)S → C/C(=N\N)[C:1](C)=[NH:2].C[CH2:3]S (fragmentation): broken C1–C3, N2–H4; formed C3–H4; ΔE +13.7 ± 0.7 kcal/mol


C#C/C(=N/[NH2:3])[CH2:1][O:2]CC → C#CC(N=[NH:3])=[CH2:1].CC[OH:2] (loss of ethanol): broken C1–O2, N3–H4; formed O2–H4; ΔE +20.7 ± 0.6 kcal/mol

C#C/C([CH2:1][O:2][CH2:3]C)=[N:4]/N → C#CC(=[CH2:1])[NH:4]N.C[CH:3]=[O:2] (loss of acetaldehyde): broken C1–O2, C3–H5; formed N4–H5; ΔE +11.4 ± 0.6 kcal/mol

CCOC/C(C#[CH:1])=N\[NH2:2] → CCOCC(=C=[CH2:1])N=[NH:2] ([1,5] hydrogen shift): broken N2–H3; formed C1–H3; ΔE +5.5 ± 0.6 kcal/mol

N/[N:3]=C(/C#[CH:1])COC[CH3:2] → N[NH:3]C1=C=[CH:1][CH2:2]COC1 (rearrangement): broken C2–H4; formed C1–C2, N3–H4; ΔE +5.1 ± 0.6 kcal/mol


NC1=N[O:3][C:4]1=O.NCO[CH:1]=[C:2]=O → NCO[CH:1]1[C:2](=O)[O:3]N=C(N)[C:4]1=O (two become one): broken O3–C4; formed C1–C4, C2–O3; ΔE -51.9 ± 0.8 kcal/mol

NCO[CH:1]=[C:2]=O.O=C1O[N:4]=C1[NH2:3] → NCO[CH:1]([CH:2]=O)[N:4]1OC(=O)C1=[NH:3] (addition): broken N3–H5; formed C1–N4, C2–H5; ΔE -26.7 ± 0.8 kcal/mol


O=[C:2](/C(=C/F)C[NH2:1])[F:3] → O=[C:2]1/C(=C/F)C[NH:1]1.[FH:3] (loss of hydrogen fluoride): broken N1–H4, C2–F3; formed N1–C2, F3–H4; ΔE +20.8 ± 0.6 kcal/mol

F/C=C(\C[NH2:1])[C:2](F)=[O:3] → F/C=C1\C[NH:1][C:2]1(F)[OH:3] (rearrangement): broken N1–H4; formed N1–C2, O3–H4; ΔE +26.6 ± 0.6 kcal/mol

F/C=[C:3](/C(F)=[O:4])[CH2:2][NH2:1] → FC=[C:3]=C(F)[OH:4].[NH:1]=[CH2:2] (fragmentation): broken N1–H5, C2–C3; formed O4–H5; ΔE +67.3 ± 0.6 kcal/mol

O=C(F)/[C:3](=C/F)[CH2:2][NH2:1] → O=C(F)/[CH:3]=C\F.[NH:1]=[CH2:2] (fragmentation): broken N1–H4, C2–C3; formed C3–H4; ΔE +27.2 ± 0.6 kcal/mol

O=C(F)/[C:2](C[NH2:1])=[CH:3]/F → O=C(F)[C:2]1([CH2:3]F)C[NH:1]1 (rearrangement): broken N1–H4; formed N1–C2, C3–H4; ΔE +12.8 ± 0.6 kcal/mol


C[C@:1]12N=C(Cl)[C@H:2]1CO2 → C[C:1]1=NC(Cl)=[CH:2]CO1 (ring opening): broken C1–C2; ΔE -32.7 ± 0.6 kcal/mol

C[C@@:1]12[C@@H]([C:3]([Cl:4])=[N:2]1)[CH2:5][O:6]2 → C[C:1](C([C:3]#[N:2])[CH2:5][Cl:4])=[O:6] (rearrangement): broken C1–N2, C3–Cl4, C5–O6; formed Cl4–C5; ΔE -42.5 ± 0.6 kcal/mol

C[C@@:1]12N=C(Cl)[C@@H:2]1[CH2:3][O:4]2 → C[C:1]1=NC(Cl)=[CH:2]1.[CH2:3]=[O:4] (retro-[4+2] cycloaddition): broken C1–O4, C2–C3; ΔE +46.4 ± 0.6 kcal/mol

C[C@:1]12N=[C:2](Cl)[C@H]1[CH2:3][O:4]2 → C[C:1]1=N[C@H:2](Cl)[C@H]1[CH:3]=[O:4] (rearrangement): broken C1–O4, C3–H5; formed C2–H5; ΔE -15.8 ± 0.6 kcal/mol


C[Si@@H](O)[C@@H:3]([O:2]C(F)=[CH2:1])[CH2:4]C → C[SiH](O)/[CH:3]=[CH:4]/C.FC([CH3:1])=[O:2] (fragmentation): broken O2–C3, C4–H5; formed C1–H5; ΔE -13.9 ± 0.7 kcal/mol

CC[C@@H](O[C:2](F)=[CH2:1])[Si@H](C)[OH:3] → CC[C@H]1O[C@:2](F)([CH3:1])[O:3][Si@H]1C (rearrangement): broken O3–H4; formed C1–H4, C2–O3; ΔE -22.8 ± 0.7 kcal/mol

CC[C@@H](O[C:2](F)=[CH2:1])[Si@H:3](C)O → CC[C@H]1O[C@H:2](F)[CH2:1][Si@@:3]1(C)O (rearrangement): broken Si3–H4; formed C1–Si3, C2–H4; ΔE -27.7 ± 0.7 kcal/mol

C=C(F)O[C@H](CC)[Si@H:1]([CH3:2])[OH:3] → C=C(F)OC(CC)[SiH:1]=[O:3].[CH4:2] (loss of methane): broken Si1–C2, O3–H4; formed C2–H4; ΔE +42.7 ± 0.7 kcal/mol

CC[C@@H](O[C:2](F)=[CH2:1])[Si@H](C)[OH:3] → CC[C@H]1O[C@H:2](F)[CH2:1][O:3][Si@H]1C (rearrangement): broken O3–H4; formed C1–O3, C2–H4; ΔE -5.9 ± 0.7 kcal/mol